Computed reactions, easiest found (gas phase, no zero-point energy; reactants and products apart; closed-shell steps only; ±3 kJ/mol)

**C=C(N)C(=C)Cl.NSC1=NC1**

| product | barrier (kJ/mol) | reaction energy (kJ/mol) |
|---|---|---|
| C=C(Cl)C(=N)CC1(SN)CN1 | 62 | -126 |
| NSC12CC(Cl)=C(N)CN1C2 | 84 | -182 |

---

**C=C1C=CON1.O=NCC(=O)Cl**

| product | barrier (kJ/mol) | reaction energy (kJ/mol) |
|---|---|---|
| C=C1C=CON1C(O)(Cl)CN=O | 128 | -33 |
| C=C1CC(O/C(Cl)=C\N=O)ON1 | 129 | -22 |

---

**F[C@@H]1C[C@@]2(Br)CO[C@@H]1O2**

| product | barrier (kJ/mol) | reaction energy (kJ/mol) |
|---|---|---|
| Br[C@]12C=C[C@H](OC1)O2.F | 280 | 97 |
| OCC1(Br)CC(F)=CO1 | 298 | 47 |
| O[C@H]1OC=C(Br)C[C@H]1F | 310 | -4 |
| BrC12CC=C(OC1)O2.F | 421 | 319 |

---

**N[SiH](N)/C=C(/CO)CN=C=S**

| product | barrier (kJ/mol) | reaction energy (kJ/mol) |
|---|---|---|
| N[Si]1(N)C=C(CO)CN1C=S | 148 | -154 |
| N[Si](N)=CC1(CO)CN1C=S | 251 | 177 |
| N[SiH](N)CC1(CN=C=S)CO1 | 291 | 29 |
| N[SiH](N)/C=C1\CNC(=S)OC1 | 296 | -30 |